Calculated relative energies of isomers, kcal/mol (gas phase, electronic energies; best shapes found; from a machine-learned potential, ±0.5 kcal/mol)

F[C@H]1C[C@@H](CCl)[C@@H]2S[C@@H]21 < F[C@H]1C=C[C@@H](CCl)[C@@H]1S < F[C@@H]1[C@H]2S[C@@H]1C[C@H]2CCl
0.0, 6.5, 8.4

---

C=CC(S)=C=CO < CC1C(=S)/C1=C\O < CC1C(S)=C1C=O < CC1=C(S)C/1=C/O
0.0, 3.8, 5.6, 20.7

---

NC1=C(C=S)CC1 < N=C1CC/C1=C/S < C=C(N)C(=C)C=S < NC1=CC/C1=C\S < NC12CCC1=CS2
0.0, 6.5, 6.8, 14.6, 33.9

---

C=C(CN)P(C)O < C/C(CN)=[P+](/C)[O-] < CP(O)C1(C)CN1 < C=P(O)=C(C)CN
0.0, 2.1, 5.7, 37.1

---

C/C=C/C=C(/C)N < CC/C=C\C(C)=N < C=C([NH3+])[CH-]/C=C/C
0.0, 3.0, 59.7

---

C=C1BCC(N)(Br)CC1 < C=C1CCC(=[NH2+])[BH-]1CBr < BCC(N)(Br)CC=C=C
0.0, 11.2, 46.1